Lowest calculated barriers found (electronic energies, gas phase; products apart; machine-learned potential, ±0.6 kcal/mol)

**CC(=O)[C@@H]1N=C(C)[C@@H]1Br**
→ CC(=O)/C=N\C(C)=C\Br: barrier 28.2 kcal/mol   ΔE 3.3 kcal/mol  (ring opening)
→ C=C1O[C@@]2(C)N[C@@H]1[C@H]2Br: barrier 60.3 kcal/mol   ΔE 12.6 kcal/mol
→ C=C=O.C[C@@H]1N=C[C@H]1Br: barrier 73.6 kcal/mol   ΔE 32.2 kcal/mol  (loss of ketene)
→ C=C1N[C@@H](C(C)=O)[C@H]1Br: barrier 78.0 kcal/mol   ΔE 5.2 kcal/mol  ([1,3] hydrogen shift)